[1,3] hydrogen shift, calculated barrier and reaction energy (gas phase, no zero-point energy; closed-shell steps only; machine-learned potential, ±0.6 kcal/mol)

barrier, reaction energy in kcal/mol
N[C@H]1C(=O)C[C@@H]1Cl>>N[C@H]1C(O)=C[C@@H]1Cl  79.9  10.2
CC[C@](C)(N)N[C@](C)([SiH3])SC>>CC[C@](C)(N)[NH2+][C@](C)([SiH2-])SC  55.0  40.0
CCCC(=O)C(=O)C(C)S>>CCCC(=O)/C(O)=C(/C)S  73.3  2.5
COC(C)(C)C(=C=CN)C=O>>COC(C)(C)/C(C=O)=C/C=N  54.3  -12.5
CCN=C=C(C)C(N)(O)CF>>CCN=C=C(C)C([NH3+])(O)[CH-]F  76.8  67.9
C=CNCN(C)C#N>>C/C=N/CN(C)C#N  64.4  -5.2
C[Si]1(C=C=O)CCS1>>C[Si]1(C#C[O-])CC[SH+]1  52.6  44.0
CC1=NC(C)(N)ON=C1>>C=C1C=NOC(C)(N)N1  70.3  2.9
CC(C)(N)C/C(O)=C\O>>CC(C)(N)CC(=O)CO  61.7  -9.0
C=C(N)C(Br)OC>>COC(Br)C(C)=N  66.5  -4.1